Computed reactions, easiest found (electronic energies, gas phase; products apart; closed-shell steps only)

Start: C[C@H]1C=CO[C@@H](C)[C@@]1(O)ON

| product | reaction energy (kJ/mol) | barrier (kJ/mol) | kind |
|---|---|---|---|
| C[C@H]1C=CO[C@@H](C)C1=O.NO | 50 ± 3 | 243 ± 3 |  |
| C=C[C@@](O)(ON)[C@@H](C)CC=O | 30 ± 3 | 264 ± 3 |  |
| C[C@H]1[C@@H]2CO[C@@H](C)[C@@]1(O)ON2 | -32 ± 3 | 279 ± 4 |  |
| C=C[C@@](O)(ON)[C@@H](C)/C=C\O | 57 ± 3 | 302 ± 3 |  |
| CC/C=C\OC(C)C(=O)ON | 3 ± 3 | 338 ± 3 |  |

Start: C/C=C/C1=CNC1C

| product | reaction energy (kJ/mol) | barrier (kJ/mol) | kind |
|---|---|---|---|
| C/C=C/C(C=N)=C\C | -66 ± 2 | 123 ± 2 | ring opening |
| C/C=C(C=N)/C=C/C | -59 ± 2 | 138 ± 2 | ring opening |
| CC/C=C1/C=[NH+][C-]1C | 160 ± 2 | 365 ± 9 | [1,4] hydrogen shift |

Start: C=NO[C@](C)([C@H](C)N)N(C)O

| product | reaction energy (kJ/mol) | barrier (kJ/mol) | kind |
|---|---|---|---|
| C#N.C[C@H](N)[C@@](C)(O)N(C)O | -121 ± 3 | 246 ± 9 | loss of hydrogen cyanide |
| C=NO[C@@](C)(N=C)[C@H](C)N.O | -89 ± 3 | 266 ± 3 | loss of water |
| C=C(C(C)N)N(C)O.CN=O | 134 ± 3 | 272 ± 3 |  |
| C/C(N)=C(/C)N(C)O.CN=O | 122 ± 3 | 273 ± 3 |  |
| C=CC(C)(ON=C)N(C)O.N | 83 ± 3 | 310 ± 3 | loss of ammonia |
| C=NOC(=C)C(C)N.CNO | 107 ± 3 | 318 ± 3 |  |
| [CH]NO[C@](C)([C@H](C)N)N(C)O | 180 ± 3 | 347 ± 3 | [1,2] hydrogen shift |
| C=NO[C@H](C)[C@H](C)N.CN=O | 108 ± 3 | 423 ± 3 |  |